Easiest calculated reactions found for C#CCC=C=C, by partner (gas phase, no zero-point energy; relative to separate molecules; from a machine-learned potential)

methylborane: C#CCCC(=C)BC, barrier -4.3 ± 0.6 kcal/mol, ΔE -49.8 ± 0.6 kcal/mol
phosphaethene: C#C/C=C/C(=C)PC, barrier 10.7 ± 0.6 kcal/mol, ΔE -47.6 ± 0.6 kcal/mol
formonitrile oxide: C=C=CCc1ccno1, barrier 12.6 ± 0.7 kcal/mol, ΔE -81.9 ± 0.6 kcal/mol
cyclopentadiene: C=C=CCC1=C[C@H]2C=C[C@@H]1C2, barrier 22.1 ± 0.4 kcal/mol, ΔE -33.5 ± 0.4 kcal/mol
vinyl alcohol: C#CC/C=C(\C)CC=O, barrier 24.2 ± 0.4 kcal/mol, ΔE -45.2 ± 0.4 kcal/mol
1,3-butadiene: C=C=CCC1=CCC=CC1, barrier 25.4 ± 0.4 kcal/mol, ΔE -60.1 ± 0.4 kcal/mol
imidazole: C#CC/C=C1\C[C@H]2C=N[C@@H]1N2, barrier 25.9 ± 0.8 kcal/mol, ΔE -16.6 ± 0.8 kcal/mol
1-methoxybutadiene: C=C=CCC1=CC(OC)C=CC1, barrier 26.3 ± 0.5 kcal/mol, ΔE -55.9 ± 0.5 kcal/mol
2-methoxybutadiene: C=C=CCC1=CCC=C(OC)C1, barrier 27.3 ± 0.5 kcal/mol, ΔE -56.5 ± 0.5 kcal/mol
phosphoric acid: C#CCC(C=C)OP(=O)(O)O, barrier 29.1 ± 0.8 kcal/mol, ΔE -25.4 ± 0.8 kcal/mol
hydrogen chloride: C#CC/C=C(/C)Cl, barrier 35.9 ± 0.5 kcal/mol, ΔE -33.0 ± 0.5 kcal/mol